Computed reactions, easiest found (electronic energies, gas phase; ±3 kJ/mol)

reactant: C/C=C/C(C#CF)=N/C
product: C=NC(=C=CF)/C=C/C
barrier: 139 kJ/mol
reaction energy: -43 kJ/mol